Isomers by computed energy, kcal/mol (gas phase, electronic energies; best shapes found; machine-learned potential)

CC(=O)F  0.0
O=CCF  25.7 ± 0.3
FC1CO1  41.1 ± 0.3
C=COF  108.0 ± 0.3

N=C(N)/C=N\CC(N)=O  0.0
N=C1C=NCC(N)(O)N1  2.1 ± 0.6
NC1=NC(N)(O)CN=C1  2.2 ± 0.6
NC1=CN=CC(N)(O)N1  7.4 ± 0.7
N=C(N)/C=N\CC(=N)O  12.7 ± 0.6

C=C1[C@H](C)CN[C@H]1N  0.0
C/C(=C/N)C(C)C=N  2.7 ± 0.6
C=CC(C)CNC=N  5.2 ± 0.6
C=C(C=N)C(C)CN  6.7 ± 0.6
C[C@@H]1CN[C@H]2N[C@]21C  9.2 ± 0.6
C=NC(N)/C(C)=C\C  13.9 ± 0.6
C[C@@H]1CN2[C@@H](N)[C@@]12C  28.1 ± 0.6

C=CC(=C=CF)C=O  0.0
C=CC(C#CF)C=O  20.5 ± 0.6
C=CC1=C=C(F)OC1  20.5 ± 0.6
C=CC1(C#CF)CO1  39.5 ± 0.6

O/C=C\C1(O)C=NC=CC1  0.0
O/C=C\C1=CN=CC(O)C1  0.5 ± 0.7
O/C=C\C1C=NC=C(O)C1  0.8 ± 0.7
O/C=C\C1(O)C=CC=NC1  0.9 ± 0.7
C=N/C=C\C/C(O)=C/C=O  4.2 ± 0.7
O=C[C@H]1[C@H]2N=CCC[C@@]12O  5.0 ± 0.7
O[C@H]1[C@@H]2[C@@H]3C=N[C@H]1[C@@]2(O)C3  17.8 ± 0.7
O/C=C1/[C@H]2N=CCC[C@@]12O  21.3 ± 0.7

NC/C=C(\N)CO  0.0
N/C=C\C(N)CO  1.1 ± 0.5
COC(C=N)CN  11.6 ± 0.5
N=CCOCCN  13.4 ± 0.5
NC[C@H]1OC[C@H]1N  16.1 ± 0.5
N/C=C/OC[CH-][NH3+]  75.3 ± 0.5
NCC1[OH+]C[C-]1N  106.5 ± 0.5

C/C=C(/NPC)[SiH2]CNC  0.0
CC/C(=N/PC)[SiH2]CNC  2.5 ± 0.7
CCC(/N=P\C)[SiH2]CNC  3.1 ± 0.7
CCC1N=[PH](C)[SiH]1CNC  18.2 ± 0.7

COC(=S)C(O)C(=N)F  0.0
CO/C(S)=N/C(F)=C\O  15.2 ± 0.6
CO/C(S)=N\C(F)=C\O  17.5 ± 0.6
CO[C@]1(S)N=C(F)[C@@H]1O  22.5 ± 0.6

C/N=C/COC(=O)Cl  0.0
C/N=C\COC(=O)Cl  3.7 ± 0.6
C=CN(C)OC(=O)Cl  36.5 ± 0.6

C/C(F)=C1\CCCC1O  0.0
C[C@H](F)[C@@]12CCC[C@@H]1O2  7.8 ± 0.6
C/C(F)=C\CCCC=O  9.1 ± 0.6